Calculated reactions and barriers (gas phase, electronic energies; closed-shell steps only; ±0.04 eV)

Cc1ccc(/C=N\OC([CH3:1])=[O:2])cc1>>Cc1ccc(/C=N\OC(=[CH2:1])[OH:2])cc1
broken C1–H3; formed O2–H3
Ea = 3.17 eV, reaction energy 0.90 eV